Computed reactions, easiest found (electronic energies, gas phase; reactants and products apart; closed-shell steps only; from a machine-learned potential)

reactant: CC(=O)OC(O)(O)CS
product: CC(=O)O.O=C(O)CS
barrier: 12.7 ± 0.6 kcal/mol
reaction energy: 0.3 ± 0.6 kcal/mol

reactant: CC(=O)OC(O)(O)CS
product: CC(=O)O.OC(O)=CS
barrier: 35.4 ± 0.6 kcal/mol
reaction energy: 19.0 ± 0.6 kcal/mol

reactant: CC(=O)OC(O)(O)CS
product: CC1(O)OC(O)(O)CS1
barrier: 43.4 ± 0.6 kcal/mol
reaction energy: 6.0 ± 0.6 kcal/mol

reactant: CC(=O)OC(O)(O)CS
product: CC(=O)OC(=O)CS.O
barrier: 45.1 ± 0.6 kcal/mol
reaction energy: 11.1 ± 0.6 kcal/mol

reactant: CCC(C#CF)C(C)(C)O
product: C=C.CC(C)(O)C=C=CF
barrier: 51.0 ± 0.7 kcal/mol
reaction energy: 14.2 ± 0.7 kcal/mol

reactant: CCC(C#CF)C(C)(C)O
product: C=C(C)O.CCC=C=CF
barrier: 56.5 ± 0.7 kcal/mol
reaction energy: 8.8 ± 0.7 kcal/mol

reactant: CCC(C#CF)C(C)(C)O
product: CCC(C#CF)=C(C)C.O
barrier: 68.2 ± 0.7 kcal/mol
reaction energy: 11.7 ± 0.7 kcal/mol

reactant: CCC(C#CF)C(C)(C)O
product: C=C(C)C(C#CF)CC.O
barrier: 70.3 ± 0.7 kcal/mol
reaction energy: 16.5 ± 0.7 kcal/mol

reactant: CCC(C#CF)C(C)(C)O
product: CC(C)=O.CCCC#CF
barrier: 86.7 ± 0.7 kcal/mol
reaction energy: 11.1 ± 0.7 kcal/mol

reactant: CCC(C#CF)C(C)(C)O
product: C.CCC(C#CF)C(C)=O
barrier: 89.3 ± 0.7 kcal/mol
reaction energy: 9.9 ± 0.7 kcal/mol

reactant: C[C@H]1OC=C[C@@]([SiH3])(Cl)[C@@H]1Cl
product: C[C@H]1OC=CC(=[SiH2])[C@@H]1Cl.Cl
barrier: 48.2 ± 0.8 kcal/mol
reaction energy: 30.1 ± 0.7 kcal/mol

reactant: C[C@H]1OC=C[C@@]([SiH3])(Cl)[C@@H]1Cl
product: CC1=CC([SiH3])(Cl)C=CO1.Cl
barrier: 57.3 ± 0.7 kcal/mol
reaction energy: 10.4 ± 0.7 kcal/mol

reactant: C[C@H]1OC=C[C@@]([SiH3])(Cl)[C@@H]1Cl
product: C=C[C@@H](Cl)[C@]([SiH3])(Cl)CC=O
barrier: 59.2 ± 0.7 kcal/mol
reaction energy: 9.8 ± 0.7 kcal/mol

reactant: C[C@H]1OC=C[C@@]([SiH3])(Cl)[C@@H]1Cl
product: C[C@H]1OC[C@@H]2[SiH2][C@]2(Cl)[C@@H]1Cl
barrier: 62.1 ± 0.7 kcal/mol
reaction energy: 15.8 ± 0.7 kcal/mol

reactant: C[C@H]1OC=C[C@@]([SiH3])(Cl)[C@@H]1Cl
product: C=C[C@@H](Cl)[C@]([SiH3])(Cl)/C=C\O
barrier: 70.8 ± 0.7 kcal/mol
reaction energy: 19.7 ± 0.7 kcal/mol

reactant: C=C=NSC=O.CC(C)(Br)CN
product: C=C(N=S=C[O-])[NH2+]CC(C)(C)Br
barrier: 4.2 ± 0.8 kcal/mol
reaction energy: -3.8 ± 0.8 kcal/mol

reactant: C=C=NSC=O.CC(C)(Br)CN
product: C=C=NS.CC(C)(Br)CNC=O
barrier: 22.2 ± 0.8 kcal/mol
reaction energy: -10.1 ± 0.8 kcal/mol

reactant: CNBC(CNN)SC
product: C=CSC.CNBNN
barrier: 46.9 ± 0.6 kcal/mol
reaction energy: -3.1 ± 0.6 kcal/mol

reactant: CNBC(CNN)SC
product: CNBC(C=N)SC.N
barrier: 69.9 ± 0.7 kcal/mol
reaction energy: -14.4 ± 0.6 kcal/mol

reactant: CNBC(CNN)SC
product: B=NC.CSCCNN
barrier: 86.0 ± 0.6 kcal/mol
reaction energy: 32.4 ± 0.6 kcal/mol

reactant: C=CC(=O)C(N)(S)/C=C\C
product: C=CC(=O)C([NH3+])([S-])/C=C\C
barrier: 25.3 ± 0.7 kcal/mol
reaction energy: 10.6 ± 0.7 kcal/mol

reactant: C/C=C\C1=C(Br)CN1N
product: C=C(Br)C(/C=C\C)=N/N
barrier: 19.2 ± 0.6 kcal/mol
reaction energy: -20.8 ± 0.6 kcal/mol

reactant: C/C=C\C1=C(Br)CN1N
product: C=C/C=C1\C(Br)CN1N
barrier: 34.6 ± 0.6 kcal/mol
reaction energy: -6.4 ± 0.7 kcal/mol

reactant: C/C=C\C1=C(Br)CN1N
product: CCC=C=C(Br)CN=N
barrier: 50.0 ± 0.6 kcal/mol
reaction energy: 1.9 ± 0.6 kcal/mol

reactant: C/C=C\C1=C(Br)CN1N
product: CC/C=C1\C(Br)=CN1N
barrier: 89.8 ± 0.6 kcal/mol
reaction energy: 6.0 ± 0.6 kcal/mol

reactant: CC(=S)C#CCl.S=C1[BH-]2[NH2+]C21
product: CC(=C=CCl)S[BH-]1[NH+]=CC1=S
barrier: 16.8 ± 2.1 kcal/mol
reaction energy: -60.4 ± 0.8 kcal/mol

reactant: O=[N+]([O-])CC(O)(O)O
product: C=[N+]([O-])O.O=C(O)O
barrier: 36.6 ± 0.6 kcal/mol
reaction energy: 10.2 ± 0.6 kcal/mol

reactant: O=[N+]([O-])CC(O)(O)O
product: O.O=C(O)C[N+](=O)[O-]
barrier: 42.8 ± 0.6 kcal/mol
reaction energy: 3.5 ± 0.6 kcal/mol

reactant: O=[N+]([O-])CC(O)(O)O
product: O=C(O)C[N+]([O-])(O)O
barrier: 56.2 ± 0.6 kcal/mol
reaction energy: 37.9 ± 0.6 kcal/mol

reactant: O=[N+]([O-])CC(O)(O)O
product: O=NOCC(O)(O)O
barrier: 67.1 ± 0.6 kcal/mol
reaction energy: 2.5 ± 0.6 kcal/mol

reactant: O=[N+]([O-])CC(O)(O)O
product: [O-]/[N+](O)=C\C(O)(O)O
barrier: 68.6 ± 0.6 kcal/mol
reaction energy: 14.2 ± 0.6 kcal/mol

reactant: O=[N+]([O-])CC(O)(O)O
product: [O-]/[N+](O)=C/C(O)(O)O
barrier: 70.4 ± 0.6 kcal/mol
reaction energy: 18.6 ± 0.6 kcal/mol

reactant: CS(=O)CC(O)(O)CO
product: O=C(O)CO.[CH2-][S+](C)O
barrier: 40.0 ± 0.6 kcal/mol
reaction energy: 32.2 ± 0.6 kcal/mol

reactant: CS(=O)CC(O)(O)CO
product: CS(=O)CC(=O)CO.O
barrier: 45.7 ± 0.6 kcal/mol
reaction energy: 10.5 ± 0.6 kcal/mol

reactant: CS(=O)CC(O)(O)CO
product: C[S+](O)[CH-]C(O)(O)CO
barrier: 52.9 ± 0.7 kcal/mol
reaction energy: 29.9 ± 0.6 kcal/mol

reactant: CS(=O)CC(O)(O)CO
product: [CH2-][S+](O)CC(O)(O)CO
barrier: 54.1 ± 0.6 kcal/mol
reaction energy: 28.8 ± 0.6 kcal/mol

reactant: CS(=O)CC(O)(O)CO
product: CS(=O)/C=C(/O)CO.O
barrier: 65.9 ± 0.6 kcal/mol
reaction energy: 24.6 ± 0.6 kcal/mol

reactant: CS(=O)CC(O)(O)CO
product: CS(=O)C/C(O)=C\O.O
barrier: 76.3 ± 0.6 kcal/mol
reaction energy: 19.8 ± 0.6 kcal/mol

reactant: CCC(=O)C(S)CN
product: CC[C@]1(O)S[C@@H]1CN
barrier: 35.6 ± 0.6 kcal/mol
reaction energy: 10.3 ± 0.6 kcal/mol

reactant: CCC(=O)C(S)CN
product: C=N.CC/C(O)=C\S
barrier: 47.4 ± 0.6 kcal/mol
reaction energy: 35.3 ± 0.6 kcal/mol

reactant: CCC(=O)C(S)CN
product: CC/C(O)=C(\S)CN
barrier: 52.8 ± 0.6 kcal/mol
reaction energy: 7.3 ± 0.6 kcal/mol

reactant: CCC(=O)C(S)CN
product: CC/C(O)=C(/S)CN
barrier: 68.9 ± 0.6 kcal/mol
reaction energy: 8.4 ± 0.6 kcal/mol

reactant: CCC(=O)C(S)CN
product: CCC(=O)C=S.CN
barrier: 77.0 ± 0.6 kcal/mol
reaction energy: 28.8 ± 0.6 kcal/mol

reactant: CCC(=O)C(S)CN
product: CCC=O.NCC=S
barrier: 84.4 ± 0.6 kcal/mol
reaction energy: 30.8 ± 0.6 kcal/mol

reactant: COC[C@]1(C)CSC[C@H](C)S1
product: COCC(C)CSCC(C)=S
barrier: 73.1 ± 2.1 kcal/mol
reaction energy: 15.7 ± 0.8 kcal/mol

reactant: COC[C@]1(C)CSC[C@H](C)S1
product: CO/C=C(\C)CSCC(C)S
barrier: 73.7 ± 0.8 kcal/mol
reaction energy: 18.3 ± 0.8 kcal/mol

reactant: COC[C@]1(C)CSC[C@H](C)S1
product: C=CCSCC(C)(S)COC
barrier: 81.7 ± 0.8 kcal/mol
reaction energy: 21.4 ± 0.8 kcal/mol